Calculated reactions (gas phase, electronic energies; reactants and products apart; closed-shell steps only)

C=CCN(C)C1=C(O)[CH2:1][CH2:2]1 → C=CCN(C)C(C(O)=[CH2:1])=[CH2:2] (ring opening): broken C1-C2; Ea = 35.5 ± 0.7 kcal/mol; reaction energy -10.2 ± 0.7 kcal/mol

C[N:3](C1=[C:4](O)CC1)[CH2:2]C=[CH2:1] → C/[N:3]=C1\CC[C:4]1(O)[CH2:1]C=[CH2:2] ([3,3] sigmatropic shift): broken C2-N3; formed C1-C4; Ea = 36.9 ± 0.8 kcal/mol; reaction energy -13.8 ± 0.7 kcal/mol

C[N:3](C1=[C:4](O)CC1)[CH2:2]C=[CH2:1] → C/[N:3]=C1/CC[C:4]1(O)[CH2:1]C=[CH2:2] ([3,3] sigmatropic shift): broken C2-N3; formed C1-C4; Ea = 39.8 ± 0.8 kcal/mol; reaction energy -12.1 ± 0.7 kcal/mol

C=CCN(C)C1=[C:1]([OH:2])[CH2:3]C1 → C=CCN(C)C(C[CH3:3])=[C:1]=[O:2] (rearrangement): broken C1-C3, O2-H4; formed C3-H4; Ea = 76.4 ± 0.7 kcal/mol; reaction energy -4.4 ± 0.7 kcal/mol

CC[C@@H:1]([Cl:2])[O:3][CH2:4][C@H](C)O → CC(O)[CH2:4][Cl:2].CC[CH:1]=[O:3] (fragmentation): broken C1-Cl2, O3-C4; formed Cl2-C4; Ea = 72.2 ± 0.6 kcal/mol; reaction energy +9.2 ± 0.6 kcal/mol

C[C@H](O)C[O:3][C@H:2](Cl)[CH2:1]C → C/[CH:1]=[CH:2]/Cl.CC(O)C[OH:3] (fragmentation): broken C1-H4, C2-O3; formed O3-H4; Ea = 80.5 ± 0.6 kcal/mol; reaction energy +21.8 ± 0.6 kcal/mol

C[CH2:1][C@@H](Cl)OC[C@H:2](C)[OH:3] → C[C@H:1]1[C@@H](Cl)OC[C@@H:2]1C.[OH2:3] (loss of water): broken C1-H4, C2-O3; formed C1-C2, O3-H4; Ea = 102.7 ± 2.1 kcal/mol; reaction energy -2.5 ± 0.6 kcal/mol

CC[C@@H](Cl)O[CH2:1][C@H:2](C)[OH:3] → CCC(Cl)O[CH3:1].C[CH:2]=[O:3] (loss of acetaldehyde): broken C1-C2, O3-H4; formed C1-H4; Ea = 106.4 ± 0.6 kcal/mol; reaction energy +17.4 ± 0.6 kcal/mol

S[C@H]1[SiH2]ON[C@H]2[C@H:2]([NH2:1])[N:3]12 → S[C@H]1[SiH2]ON[C@@H]([CH:2]=[NH:1])[NH:3]1 (rearrangement): broken N1-H4, C2-N3; formed N3-H4; Ea = 31.9 ± 0.6 kcal/mol; reaction energy -19.7 ± 0.6 kcal/mol

N[C@H]1[C@@H:1]2[NH:2]O[SiH2][C@H](S)[N:3]12 → N[C@H]1[CH:1]=[N:2]O[SiH2][C@H](S)[NH:3]1 (rearrangement): broken C1-N3, N2-H4; formed N3-H4; Ea = 72.2 ± 0.7 kcal/mol; reaction energy -22.6 ± 0.6 kcal/mol

C[CH2:1][S:2][C:3]1(C)CCCC1=[O:4] → C[C:3]1=C([OH:4])CCC1.C[CH:1]=[S:2] (fragmentation): broken C1-H5, S2-C3; formed O4-H5; Ea = 47.2 ± 0.7 kcal/mol; reaction energy +34.4 ± 0.7 kcal/mol

CCSC1(C)CC[CH2:1]C1=[O:2] → CCSC1(C)CC[CH:1]=C1[OH:2] ([1,3] hydrogen shift): broken C1-H3; formed O2-H3; Ea = 76.9 ± 0.7 kcal/mol; reaction energy +14.2 ± 0.7 kcal/mol

CCS[C:1]1([CH3:2])CCC[C:3]1=O → CCS[C:1](CCC[CH:3]=O)=[CH2:2] (rearrangement): broken C1-C3, C2-H4; formed C3-H4; Ea = 87.5 ± 0.7 kcal/mol; reaction energy +25.4 ± 0.7 kcal/mol

CC[CH:4]1CC1=[CH2:3].N[C:1](c1ccno1)=[S:2] → CC[C:4]1=C([CH2:3][C:1](N)(c2ccno2)[SH:2])C1 (addition): broken C4-H5; formed C1-C3, S2-H5; Ea = 42.7 ± 1.0 kcal/mol; reaction energy +7.8 ± 1.0 kcal/mol

C=C1CC1CC.c1cc(C([NH2:1])=[S:2])on1 → C=C1CC1CC.c1cc(C(=[NH:1])[SH:2])on1 (hydrogen shift, carried by another molecule): broken N1-H3; formed S2-H3; Ea = 62.2 ± 1.0 kcal/mol; reaction energy +12.8 ± 1.0 kcal/mol

CC1=C(S)[CH2:1][O:2]1 → CC(C(S)=[CH2:1])=[O:2] (ring opening): broken C1-O2; Ea = 26.9 ± 0.4 kcal/mol; reaction energy -27.0 ± 0.4 kcal/mol

C[C:1]1=[C:2]([SH:3])CO1 → C[C@:1]12OC[C@H:2]1[S:3]2 (rearrangement): broken S3-H4; formed C1-S3, C2-H4; Ea = 41.4 ± 0.4 kcal/mol; reaction energy +0.7 ± 0.4 kcal/mol

C[C:1]1=[C:2](S)[CH2:3][O:4]1 → C[C:1]#[C:2]S.[CH2:3]=[O:4] (retro-[2+2] cycloaddition): broken C1-O4, C2-C3; Ea = 76.3 ± 0.4 kcal/mol; reaction energy +24.0 ± 0.4 kcal/mol

SC1=[C:2]([CH3:1])[O:3]C1 → SC(C[OH:3])=[C:2]=[CH2:1] (rearrangement): broken C1-H4, C2-O3; formed O3-H4; Ea = 82.2 ± 0.5 kcal/mol; reaction energy +4.8 ± 0.4 kcal/mol